Calculated start, saddle point and product (electronic energies, gas phase; ±3 kJ/mol)

C=C(C=S)CCOCBr → BrCOCCC1=CSC1 (ring closure (ring of 4))

Reactant (Å):
C 0.334 -1.812 0.044
C -0.560 -1.166 0.805
C -1.227 -1.837 1.932
S -1.116 -3.395 2.367
C -0.971 0.271 0.603
C -0.362 0.976 -0.583
O 1.019 1.203 -0.319
C 1.705 1.725 -1.377
Br 1.225 3.610 -1.762
H 0.565 -2.849 0.248
H 0.846 -1.323 -0.769
H -1.867 -1.184 2.523
H -0.736 0.843 1.504
H -2.058 0.310 0.493
H -0.853 1.937 -0.745
H -0.467 0.379 -1.497
H 2.759 1.752 -1.131
H 1.510 1.209 -2.315

Transition state (Å), 129 kJ/mol above it:
C 0.176 -1.816 0.166
C -0.691 -0.980 0.920
C -1.075 -1.690 2.033
S -0.808 -3.352 1.776
C -1.156 0.396 0.527
C -0.418 0.999 -0.646
O 0.957 1.122 -0.298
C 1.751 1.547 -1.326
Br 1.474 3.455 -1.783
H 1.042 -2.243 0.653
H 0.224 -1.791 -0.919
H -1.480 -1.296 2.957
H -1.050 1.060 1.387
H -2.219 0.377 0.274
H -0.820 1.986 -0.882
H -0.509 0.373 -1.539
H 2.787 1.481 -1.018
H 1.559 1.022 -2.261

Product (Å), at +3 kJ/mol:
C -0.565 -2.128 -0.255
C -0.931 -0.980 0.650
C -0.825 -1.600 1.834
S -0.361 -3.200 1.236
C -1.284 0.414 0.266
C -0.221 1.076 -0.586
O 0.962 1.193 0.194
C 2.056 1.596 -0.515
Br 1.949 3.490 -1.101
H 0.373 -2.019 -0.797
H -1.354 -2.486 -0.913
H -0.958 -1.285 2.857
H -1.452 1.013 1.162
H -2.215 0.422 -0.309
H -0.540 2.069 -0.908
H -0.008 0.477 -1.479
H 2.926 1.553 0.126
H 2.194 1.046 -1.444

Changing bonds at start, saddle and product (Å; atoms numbered as listed): C1-S4 3.16, 2.43, 1.85


CCN(C)C(Cl)ONC → C=N.CCN(C)C(O)Cl

Reactant (Å):
C -0.991 -1.889 -1.861
C -0.185 -1.354 -0.692
N 0.456 -0.079 -1.000
C -0.492 0.999 -1.237
C 1.568 0.146 -0.151
Cl 2.514 1.578 -0.716
O 1.362 0.242 1.231
N 0.505 1.355 1.553
C -0.201 0.945 2.756
H -1.359 -2.888 -1.631
H -0.371 -1.942 -2.754
H -1.853 -1.261 -2.079
H 0.603 -2.067 -0.441
H -0.826 -1.264 0.196
H -1.250 1.069 -0.452
H 0.037 1.943 -1.286
H -0.982 0.831 -2.194
H 2.246 -0.698 -0.233
H 1.166 2.085 1.802
H -0.906 0.157 2.503
H 0.471 0.585 3.539
H -0.755 1.808 3.122

Transition state (Å), 232 kJ/mol above it:
C -0.542 -2.142 -2.013
C 0.080 -1.498 -0.787
N 0.672 -0.193 -1.086
C -0.331 0.787 -1.490
C 1.440 0.247 0.039
Cl 2.559 1.590 -0.484
O 0.708 0.660 1.121
N -0.815 1.886 1.899
C -0.500 1.270 3.072
H -0.832 -3.167 -1.780
H 0.171 -2.162 -2.835
H -1.435 -1.614 -2.340
H 0.883 -2.138 -0.416
H -0.668 -1.414 0.013
H -1.136 0.885 -0.753
H 0.150 1.753 -1.618
H -0.752 0.490 -2.447
H 2.104 -0.557 0.360
H -0.152 2.643 1.720
H -1.283 0.629 3.464
H 0.334 0.538 2.531
H 0.097 1.808 3.807

Product (Å), at -97 kJ/mol:
C -0.558 -1.657 -1.964
C 0.159 -1.096 -0.750
N 0.831 0.170 -1.053
C -0.094 1.271 -1.305
C 1.859 0.467 -0.146
Cl 3.033 1.665 -0.848
O 1.376 1.003 1.062
N -1.586 0.498 2.049
C -1.741 0.069 3.234
H -0.970 -2.637 -1.729
H 0.130 -1.757 -2.801
H -1.386 -1.021 -2.271
H 0.925 -1.803 -0.430
H -0.549 -0.975 0.078
H -0.814 1.404 -0.493
H 0.473 2.189 -1.434
H -0.635 1.076 -2.227
H 2.455 -0.423 0.033
H -0.614 0.765 1.889
H -2.725 -0.261 3.551
H 2.121 1.348 1.561
H -0.939 0.004 3.971

Bond lengths, start to saddle to product (Å; atoms in order): O7-N8 1.44, 2.10, 3.16; C9-H21 1.09, 1.23, 4.40; O7-H21 2.50, 1.46, 0.96


O=CC1COC(=S)S1 → S=C1OCC=COS1 ([3,3] sigmatropic shift)

Reactant (Å):
O 1.815 -1.464 -0.072
C 0.780 -1.434 0.541
C -0.452 -0.693 0.054
C -0.175 0.228 -1.118
O 0.317 1.473 -0.598
C -0.162 1.787 0.610
S 0.019 3.230 1.317
S -1.024 0.440 1.348
H 0.666 -1.942 1.513
H -1.243 -1.410 -0.169
H -1.085 0.429 -1.681
H 0.604 -0.166 -1.763

Transition state (Å), 257 kJ/mol above it:
O 1.700 0.131 0.727
C 0.824 -0.825 0.804
C -0.207 -0.930 -0.110
C -0.332 -0.001 -1.280
O -0.184 1.393 -0.891
C -0.369 1.570 0.436
S 1.044 1.957 1.280
S -1.605 0.768 1.182
H 0.859 -1.495 1.662
H -0.858 -1.794 -0.063
H -1.291 -0.135 -1.774
H 0.479 -0.161 -1.990

Product (Å), at +138 kJ/mol:
O 1.522 0.481 1.096
C 1.464 -0.712 0.413
C 0.518 -1.070 -0.448
C -0.681 -0.290 -0.879
O -0.586 1.141 -0.739
C -0.834 1.625 0.487
S 0.143 1.065 1.802
S -2.024 2.667 0.846
H 2.329 -1.326 0.615
H 0.630 -2.044 -0.905
H -1.583 -0.622 -0.358
H -0.838 -0.437 -1.946

Bond lengths, start to saddle to product (Å; atoms in order): C3-S8 1.81, 2.55, 4.70; O1-S7 5.21, 2.02, 1.66